Computed reactant, transition state and product (electronic energies, gas phase; machine-learned potential, ±2 kJ/mol)

CC1=C=C(O)CC=CC1 → CC1=CC(=O)CC=CC1 ([1,3] hydrogen shift)

19
reactant, positions in Å
C 0.7 -0.3 2.4
C 0.4 -0.6 1.0
C 1.2 -0.3 -0.0
C 1.1 0.1 -1.3
O 1.9 -0.4 -2.3
C 0.1 1.1 -1.7
C -1.2 1.0 -1.0
C -1.7 0.1 -0.0
C -1.0 -1.1 0.6
H 0.7 -1.2 3.0
H 1.7 0.2 2.5
H 0.0 0.4 2.8
H 2.5 -1.0 -2.0
H -0.1 0.9 -2.7
H 0.4 2.1 -1.6
H -2.0 1.7 -1.3
H -2.7 0.2 0.3
H -0.9 -1.9 0.0
H -1.5 -1.3 1.5

19
transition state, 135 kJ/mol above the reactant
C 1.0 -1.0 2.3
C 0.5 -0.5 1.0
C 1.3 -0.0 0.1
C 1.0 0.4 -1.3
O 2.1 0.2 -2.0
C -0.1 1.0 -1.9
C -1.4 1.0 -1.1
C -1.8 0.4 -0.0
C -1.0 -0.7 0.7
H 0.7 -2.0 2.5
H 2.1 -0.8 2.4
H 0.5 -0.4 3.1
H 2.6 -0.1 -0.9
H -0.3 0.4 -2.9
H 0.1 2.0 -2.2
H -2.1 1.7 -1.5
H -2.7 0.5 0.3
H -1.1 -1.7 0.3
H -1.5 -0.8 1.7

19
product, -144 kJ/mol relative to the reactant
C 1.0 -1.0 2.2
C 0.5 -0.5 0.9
C 1.4 -0.0 -0.0
C 1.1 0.4 -1.4
O 2.1 0.3 -2.2
C -0.2 1.0 -2.0
C -1.4 1.0 -1.1
C -1.8 0.4 -0.1
C -1.0 -0.7 0.7
H 0.7 -2.1 2.3
H 2.1 -0.9 2.3
H 0.6 -0.4 3.0
H 2.4 -0.0 0.2
H -0.4 0.4 -2.9
H 0.1 2.0 -2.3
H -2.1 1.7 -1.5
H -2.8 0.6 0.3
H -1.2 -1.7 0.3
H -1.4 -0.8 1.7

Changing bonds at start, saddle and product (Å; atoms numbered as listed): O5–H13 0.96, 1.20, 2.46; C3–H13 2.44, 1.55, 1.08


C#CN1NCOC1C → C=C=NNCOC=C

16
reactant, positions in Å
C 2.7 -1.2 -0.0
C 1.6 -0.9 0.3
N 0.3 -0.7 0.6
N 0.0 0.3 1.6
C -1.4 0.3 1.5
O -1.7 0.3 0.1
C -0.7 -0.4 -0.5
C -0.1 0.5 -1.6
H 3.7 -1.4 -0.2
H 0.4 1.2 1.2
H -1.8 -0.5 2.1
H -1.8 1.3 1.9
H -1.0 -1.3 -0.9
H 0.3 1.4 -1.2
H 0.6 -0.0 -2.2
H -0.9 0.8 -2.3

16
transition state, 153 kJ/mol above the reactant
C 2.2 -0.5 -0.6
C 1.5 -0.8 0.3
N 0.4 -1.0 0.9
N 0.1 -0.1 1.9
C -1.3 0.3 1.6
O -1.3 0.8 0.3
C -0.9 -0.1 -0.6
C -0.2 0.3 -1.7
H 3.2 -0.5 -1.1
H 0.7 0.7 1.8
H -1.9 -0.6 1.7
H -1.6 1.1 2.3
H -1.4 -1.0 -0.6
H -0.1 1.4 -1.9
H 1.0 0.0 -1.4
H -0.3 -0.3 -2.6

16
product, -11 kJ/mol relative to the reactant
C 3.1 -0.9 -0.1
C 1.9 -0.9 0.4
N 0.8 -0.9 0.8
N 0.3 0.1 1.6
C -1.1 0.3 1.5
O -1.5 1.0 0.3
C -1.6 0.2 -0.8
C -1.7 0.7 -2.1
H 3.9 -1.4 0.4
H 0.8 0.9 1.5
H -1.6 -0.7 1.5
H -1.4 1.0 2.3
H -1.6 -0.9 -0.6
H -1.6 1.7 -2.2
H 3.3 -0.5 -1.1
H -1.8 0.0 -2.9

Bond lengths, start to saddle to product (Å; atoms in order): N3–C7 1.49, 2.26, 3.04; C8–H15 1.09, 1.29, 5.24; C1–H15 3.19, 1.50, 1.08


CC1=C(F)C(CN)CO1 → C=N.CC1OCC=C1F

19
reactant, positions in Å
C -2.2 -1.3 1.0
C -1.2 -0.3 0.6
C 0.0 -0.1 1.0
F 0.6 -0.7 2.1
C 0.7 0.9 0.2
C 1.9 0.3 -0.6
N 1.5 -0.8 -1.5
C -0.4 1.4 -0.6
O -1.5 0.4 -0.5
H -2.5 -2.0 0.2
H -3.1 -0.8 1.3
H -1.8 -1.9 1.8
H 1.1 1.8 0.8
H 2.3 1.1 -1.2
H 2.7 -0.0 0.1
H 1.1 -1.5 -0.9
H 0.8 -0.5 -2.1
H -0.8 2.4 -0.3
H -0.2 1.5 -1.7

19
transition state, 250 kJ/mol above the reactant
C -2.1 -1.3 0.5
C -0.9 -0.4 0.2
C -0.0 0.1 1.1
F 0.5 -0.6 2.1
C 0.6 1.2 0.5
C 1.9 -0.0 -0.8
N 1.2 -1.1 -1.1
C -0.4 1.8 -0.5
O -1.3 0.7 -0.7
H -2.4 -1.8 -0.4
H -2.9 -0.8 0.9
H -1.7 -2.1 1.2
H 1.4 1.8 1.0
H 1.8 0.8 -1.6
H 2.7 -0.0 -0.2
H 1.5 -1.9 -0.5
H 0.0 -1.0 -0.6
H -0.9 2.6 -0.1
H 0.1 2.1 -1.4

19
product, +95 kJ/mol relative to the reactant
C -2.2 -1.0 0.6
C -1.0 -0.4 -0.0
C -0.0 0.2 0.9
F 0.5 -0.6 1.8
C 0.2 1.5 0.7
C 2.5 -0.6 -1.0
N 2.0 -1.7 -1.2
C -0.6 1.9 -0.4
O -1.4 0.8 -0.8
H -2.9 -1.3 -0.2
H -2.7 -0.3 1.3
H -1.9 -1.9 1.2
H 0.9 2.1 1.3
H 2.1 0.2 -1.6
H 3.2 -0.4 -0.3
H 2.4 -2.4 -0.5
H -0.5 -1.1 -0.7
H -1.3 2.8 -0.2
H -0.0 2.2 -1.3

Bond lengths, start to saddle to product (Å; atoms in order): C5–C6 1.54, 2.20, 3.54; N7–H17 1.01, 1.32, 2.64; C2–H17 3.40, 1.36, 1.10